Isomers by computed energy, kJ/mol (electronic energies, gas phase; best shapes found; machine-learned potential)

NC1C=CC/C1=C\F < N[C@H]1C=C[C@@H]2[C@@H](F)[C@@H]21 < FC[C@]12CC=C[C@H]1N2 < F/C=C1\CC[C@H]2N[C@@H]12 < N=C/C=C\C/C=C\F
0, 32 ± 2, 38 ± 2, 39 ± 2, 51 ± 2

O=CC1=CCCOC1 < C=C1COCCC1=O < C=C(C=O)CCC=O < C=C1C/C(=C/O)CO1 < C=COCC(=C)C=O < C=C(C=O)[CH-]/[O+]=C\C
0, 4 ± 1, 10 ± 1, 50 ± 1, 88 ± 1, 234 ± 1

C[C@]1(Br)[C@H]2C[C@H](S2)[C@@H]1Cl < C/C(Br)=C/CS/C=C/Cl < C=C[C@](C)(Br)[C@@H](Cl)C=S
0, 55 ± 3, 63 ± 3

C=C[C@]1(C)PC[C@@H]1[C@H](C)Br < C=C[C@]1(C)P[C@@]1(C)[C@H](C)Br < C=C([C@H](C)Br)[C@@]1(C)P[C@@H]1C < C=C[C@]1(C)P[C@]1(C)[C@H](C)Br < C=C[C@](C)(P)C(=C)[C@H](C)Br
0, 7 ± 3, 12 ± 3, 14 ± 3, 46 ± 3